Easiest reactions found, calculated (electronic energies, gas phase; reactants and products apart; from a machine-learned potential, ±0.7 kcal/mol)

Reactions of CC(C#N)(CO)OC(=N)S

| product | barrier (kcal/mol) | reaction energy (kcal/mol) | kind |
|---|---|---|---|
| CC(C#N)(CO)OC(N)=S | 37 | -9 | [1,3] hydrogen shift |
| CC(C#N)(CO)NC(=O)S | 51 | -18 | [1,3] shift of a group |
| C=O.CC(=C=N)OC(=N)S | 57 | 51 | loss of formaldehyde |
| CC1(C#N)COC(=N)O1.S | 59 | 4 | loss of hydrogen sulfide |
| CC1(CO)OC(=S)NC1=N | 64 | -22 |  |
| CC1(CO)OC(=N)SC1=N | 64 | -10 |  |
| CC1(CO)OC(S)=NC1=N | 65 | -14 |  |
| C=O.CC(C#N)OC(=N)S | 99 | 21 | loss of formaldehyde |

* * *

Reactions of C=CP(C)N.ONC/N=C\F

| product | barrier (kcal/mol) | reaction energy (kcal/mol) | kind |
|---|---|---|---|
| CP(N)CCC(F)/N=C/NO | 29 | -33 | addition |
| C[C@@H]([C@@H](F)/N=C/NO)P(C)N | 31 | -32 | addition |

* * *

Reactions of C=C(Br)C#CS.C=C1CN1

| product | barrier (kcal/mol) | reaction energy (kcal/mol) | kind |
|---|---|---|---|
| C=C(Br)C(=C=S)CC1CN1 | 19 | -49 | addition |
| C=C(Br)/[C-]=C(/S)[NH+]1CC1=C | 26 | 25 | addition |
| SC1=C=C(Br)CC2(CN2)C1 | 29 | -35 | [4+2] cycloaddition |

* * *

Reactions of C=CC(C)(CF)NCN

| product | barrier (kcal/mol) | reaction energy (kcal/mol) | kind |
|---|---|---|---|
| C/C=C(\C)CF.N=CN | 45 | -1 |  |
| C=CC(C)(CF)N=C.N | 55 | 12 | loss of ammonia |
| C=CC(C)(N)CF.C=N | 58 | 16 |  |
| CC1(CF)CCNCN1 | 58 | -17 |  |
| C=[C-]C(C)(CF)[NH2+]CN | 66 | 63 | [1,3] hydrogen shift |
| C[C@@H]1[C@H](N)N[C@@]1(C)CF | 94 | -8 |  |